Ring closure (ring of 5), calculated barrier and reaction energy (gas phase, electronic energies)

(barrier, reaction energy; kcal/mol)
CB(O)/C=N/C(=O)C=S>>CB(O)C1N=C([O-])C=[S+]1  9.1 ± 0.6  5.4 ± 0.6
N=CC(=S)C(=S)Cl>>[S-]c1c[nH+]sc1Cl  20.8 ± 2.1  0.2 ± 0.5
C=C(/C=N\C)N(C)C#CO>>C/N=C\C1=[N+](C)[C-]=C(O)C1  27.0 ± 0.7  -8.2 ± 0.7
N/C=C1/CCN=NC=N1>>NC1C2=NC=NN1CC2  32.0 ± 0.6  17.6 ± 0.7
C=C=CC(=C=N)CC>>C=C1C=C(CC)[C]N1  33.2 ± 0.6  -6.6 ± 0.6